[1,3] hydrogen shift, calculated (gas phase, no zero-point energy; closed-shell steps only; from a machine-learned potential)

(barrier; kJ/mol)
S=C1O[C@H]2C[C@@H]1CCO2 | SC1=C2CCOC(C2)O1 | 311 ± 3
NCC/N=N/N | NC/C=N/NN | 296 ± 2
C=CCC(C)C(=N)CF | C=CCC(C)/C(N)=C\F | 277 ± 3
CCN/N=C/N=C=C=O | C/C=[NH+]/N/C=N/C#C[O-] | 285 ± 3
CNC(C)=C=C(C)CN | C/N=C(C)/C=C(\C)CN | 282 ± 3
CC(=O)CC#[N+]C(C)(C)C | C=C(O)CC#[N+]C(C)(C)C | 319 ± 3
CC(=O)C1=C(C)C1P | C=C(O)C1=C(C)C1P | 289 ± 2
CN(N)C/C=C(\N)O | CN(N)C/C=C(\[NH3+])[O-] | 169 ± 2
CCC(=O)C(S)N(C)C | CC/C(O)=C(/S)N(C)C | 287 ± 3
C=NN1C(=O)CN=NC1=O | C=Nn1c(O)cnnc1=O | 258 ± 3
CCCC(N)(S)N=N | CCCC([NH3+])([S-])N=N | 121 ± 2
CC(C)/C(O)=C(\N)CS | CC(C)/C(O)=C(\[NH3+])[CH-]S | 314 ± 3
C[C@]1(CN)C=NC(=C=O)[C@H]1S | C[C@]1(CN)C=N[C@H](C#[O+])[C@H]1[S-] | 187 ± 3
C=C(NO)SC(N)CC | CCC(N)S/C(C)=N\O | 204 ± 3
C=CC(=C(C)C)C(C)NN | C=C/C(=C(/C)NN)C(C)C | 308 ± 4